Easiest reactions found, calculated (gas phase, no zero-point energy; reactants and products apart; closed-shell steps only; from a machine-learned potential)

reactant: C[C@H]1OC[C@@H](C)[C@@H](N)O1
product: CC(C=N)CO.CC=O
barrier: 220 ± 3 kJ/mol
reaction energy: 104 ± 3 kJ/mol

reactant: C[C@H]1OC[C@@H](C)[C@@H](N)O1
product: C[C@@H](C=N)CO[C@H](C)O
barrier: 251 ± 3 kJ/mol
reaction energy: 60 ± 3 kJ/mol

reactant: C[C@H]1OC[C@@H](C)[C@@H](N)O1
product: C=COC[C@@H](C)[C@@H](N)O
barrier: 314 ± 3 kJ/mol
reaction energy: 81 ± 3 kJ/mol

reactant: C[C@H]1OC[C@@H](C)[C@@H](N)O1
product: C=CO[C@H](N)[C@H](C)CO
barrier: 321 ± 3 kJ/mol
reaction energy: 82 ± 3 kJ/mol

reactant: C[C@H]1OC[C@@H](C)[C@@H](N)O1
product: C=C(C)[C@@H](N)O[C@@H](C)O
barrier: 364 ± 3 kJ/mol
reaction energy: 53 ± 3 kJ/mol

reactant: C[C@H]1OC[C@@H](C)[C@@H](N)O1
product: CCCOC(C)OC=N
barrier: 448 ± 3 kJ/mol
reaction energy: 49 ± 3 kJ/mol

reactant: C=N/C(=C/N=O)OC
product: COC1=NCC1N=O
barrier: 144 ± 2 kJ/mol
reaction energy: 3 ± 2 kJ/mol

reactant: C=N/C(=C/N=O)OC
product: C=N/C([O-])=C/[N+](C)=O
barrier: 180 ± 3 kJ/mol
reaction energy: -101 ± 2 kJ/mol

reactant: C=N/C(=C/N=O)OC
product: C=NC(=O)/C=N\OC
barrier: 205 ± 2 kJ/mol
reaction energy: -85 ± 2 kJ/mol

reactant: C=N/C(=C/N=O)OC
product: C=O.CN=C=CN=O
barrier: 238 ± 9 kJ/mol
reaction energy: 92 ± 2 kJ/mol

reactant: C/C=C1\CCS1.C=N/C(P)=C/O
product: C=N[C@](P)(C=O)[C@H](C)[C@H]1CCS1
barrier: 144 ± 4 kJ/mol
reaction energy: -100 ± 4 kJ/mol

reactant: CC1(C)CCSC(F)=N1
product: C=C.CC(C)=NC(F)=S
barrier: 229 ± 3 kJ/mol
reaction energy: 165 ± 3 kJ/mol

reactant: CC1(C)CCSC(F)=N1
product: C=C(C)CCSC(=N)F
barrier: 318 ± 3 kJ/mol
reaction energy: 75 ± 3 kJ/mol

reactant: CC1(C)CCSC(F)=N1
product: C=CC(C)(C)/N=C(/F)S
barrier: 322 ± 9 kJ/mol
reaction energy: 111 ± 3 kJ/mol

reactant: CC1(C)CCSC(F)=N1
product: CC1N(C(F)=S)C1(C)C
barrier: 323 ± 3 kJ/mol
reaction energy: 103 ± 3 kJ/mol

reactant: CC1(C)CCSC(F)=N1
product: C=CC(C)(C)NC(F)=S
barrier: 349 ± 3 kJ/mol
reaction energy: 59 ± 3 kJ/mol

reactant: CC1(C)CCSC(F)=N1
product: CC(C)(CC[S-])[N+]#CF
barrier: 350 ± 9 kJ/mol
reaction energy: 343 ± 9 kJ/mol

reactant: CC1(C)CCSC(F)=N1
product: CC(C)=CCSC(=N)F
barrier: 389 ± 3 kJ/mol
reaction energy: 69 ± 3 kJ/mol

reactant: CC1(C)CCSC(F)=N1
product: CC(C)(CC=S)/N=C/F
barrier: 403 ± 3 kJ/mol
reaction energy: 107 ± 3 kJ/mol

reactant: CC1(C)CCSC(F)=N1
product: C=CSC(F)N=C(C)C
barrier: 418 ± 3 kJ/mol
reaction energy: 123 ± 3 kJ/mol

reactant: CC1=C/C(=C/NO)N1
product: C=C1C=C(C=N)N1.O
barrier: 167 ± 3 kJ/mol
reaction energy: -96 ± 2 kJ/mol

reactant: CCBNN
product: CCB1NN1.[H][H]
barrier: 299 ± 1 kJ/mol
reaction energy: 173 ± 2 kJ/mol

reactant: CCBNN
product: CC[BH2-][NH+]=N
barrier: 388 ± 2 kJ/mol
reaction energy: 150 ± 2 kJ/mol

reactant: CCBNN
product: CCB(N)N
barrier: 447 ± 8 kJ/mol
reaction energy: -257 ± 1 kJ/mol

reactant: C=C(N)F
product: C=C=N.F
barrier: 246 ± 1 kJ/mol
reaction energy: 83 ± 1 kJ/mol

reactant: C=C(N)F
product: CC(=N)F
barrier: 260 ± 1 kJ/mol
reaction energy: -48 ± 1 kJ/mol

reactant: C=C(N)F
product: C#CN.F
barrier: 281 ± 1 kJ/mol
reaction energy: 142 ± 1 kJ/mol

reactant: C=C(N)F
product: [CH-]=C([NH3+])F
barrier: 331 ± 1 kJ/mol
reaction energy: 297 ± 1 kJ/mol

reactant: CN1NCC(C)(C)O1
product: CC(C)=O.[CH2-]/[NH+]=N/C
barrier: 94 ± 2 kJ/mol
reaction energy: 46 ± 2 kJ/mol

reactant: CN1NCC(C)(C)O1
product: CC(C)=O.[CH2-]/[NH+]=N\C
barrier: 101 ± 2 kJ/mol
reaction energy: 24 ± 2 kJ/mol

reactant: CN1NCC(C)(C)O1
product: C=C(C)CNN(C)O
barrier: 285 ± 2 kJ/mol
reaction energy: 67 ± 2 kJ/mol